[1,3] shift of a group: 6 computed examples (gas phase, no zero-point energy; closed-shell steps only; ±0.03 eV)

reaction energy in eV
O=CC1=NN2[SiH2]C12Cl | O=CC1=C(Cl)N2[SiH2]N12 | -0.36
CC(C)(C)C(C)(Br)C#CN | CC(=C=C(N)Br)C(C)(C)C | -0.12
O=CC1=NN2[SiH2]C12Cl | O=C[C@@]12N=N[C@]1(Cl)[SiH2]2 | 0.52
CC1=C(F)C(C)CN1O | CC1=NC[C@@H](C)[C@]1(O)F | -2.09
CC(=C=O)C1(CF)CC1 | CC1=C(CF)CCC1=O | -1.56
OC(Cl)C1=CCCC1 | OC1CCC/C1=C\Cl | 0.11